Calculated barriers for different R in [R]C1=CC(=O)OC1=O with ozone ([3+2] cycloaddition) (gas phase, electronic energies; relative to separate molecules; lowest routes found)

R = aminomethyl: NCC1=CC(=O)OC1=O.O=[O+][O-] → NC[C@]12OOO[C@H]1C(=O)OC2=O

| R | barrier (kJ/mol) | reaction energy (kJ/mol) |
|---|---|---|
| dimethylamino | 11 ± 4 | -160 ± 4 |
| methoxycarbonyl | 22 ± 2 | -186 ± 2 |
| 4-fluorophenyl | 23 ± 5 | -175 ± 5 |
| aminomethyl | 25 ± 4 | -197 ± 4 |
| 2-furyl | 27 ± 6 | -165 ± 5 |
| methoxy | 28 ± 2 | -178 ± 2 |
| carboxy | 29 ± 2 | -177 ± 2 |
| dihydroxyboryl | 29 ± 4 | -172 ± 4 |
| phenoxy | 30 ± 3 | -180 ± 3 |
| ethyl | 30 ± 2 | -191 ± 2 |
| methoxymethyl | 31 ± 2 | -187 ± 2 |
| tert-butyl | 33 ± 2 | -190 ± 3 |
| H | 33 ± 2 | -189 ± 2 |
| methylsulfinyl | 34 ± 4 | -187 ± 4 |
| acetoxy | 35 ± 2 | -196 ± 3 |
| hydroxy | 35 ± 2 | -177 ± 2 |
| chloro | 38 ± 3 | -179 ± 4 |